Computed activation energies (electronic energies, gas phase; closed-shell steps only; from a machine-learned potential)

reaction, barrier (kJ/mol)
C[C@@H]1CNC(=O)C[C@H]1ON>>C[C@@H]1CN=C(O)C[C@H]1ON  182 ± 3
C[C@@H]1CNC(=O)C[C@H]1ON>>C[C@@H]1CNC(O)=C[C@H]1ON  279 ± 3
C[C@@H]1CNC(=O)C[C@H]1ON>>C[C@H](C=N)[C@@H](CC=O)ON  367 ± 3
C=C1CCSC(C)(F)N1C>>C=C1CCSC(=C)N1C.F  145 ± 3
C=C1CCSC(C)(F)N1C>>C=C(F)N(C)C(=C)CCS  211 ± 3
C=C1CCSC(C)(F)N1C>>C=C(F)SCC/C(C)=N/C  274 ± 3
C=C1CCSC(C)(F)N1C>>C=CC(=C)N(C)C(C)(F)S  341 ± 9
C=C1CCSC(C)(F)N1C>>CN1[C@@H]2CCS[C@]1(F)CC2  514 ± 3